Computed reactions, easiest found (gas phase, electronic energies; reactants and products apart; closed-shell steps only)

product, barrier, reaction energy (kcal/mol)

**C=C(O)CC=S.ClC#CC1=NOO1**
O=C(CC=S)C/C(=C/Cl)C1=NOO1	24.8 ± 0.9	-57.3 ± 0.9  (addition)
O/C(=C\C=S)CC1(C#CCl)NOO1	35.0 ± 0.9	-18.2 ± 0.9  (addition)
C=C(CC=S)OC(Cl)=C=C1NOO1	39.5 ± 0.9	+0.2 ± 0.9  (addition)
**CCC=[N+]=[N-].c1cc[nH]c1**
CC[C@@H]1N=N[C@H]2C=CN[C@H]21	23.3 ± 0.7	-16.6 ± 0.7  ([3+2] cycloaddition)
CC[C@@H]1N=N[C@@H]2NC=C[C@H]12	23.5 ± 0.7	-18.7 ± 0.7  ([3+2] cycloaddition)
CC/C=[N+]1\[N-][C@@H]2C=C[C@H]1N2	32.4 ± 0.7	+19.8 ± 0.7  ([4+2] cycloaddition)
CC/C=N/N1[C@@H]2C=CN[C@@H]21	38.3 ± 0.8	+13.3 ± 0.7  ([2+1] cycloaddition)
**CNCC(C=N)C(C)=N**
CC(=N)[C@@H]1CN(C)[C@H]1N	55.1 ± 0.7	+2.7 ± 0.6
CNCC1(C(C)=N)CN1	77.0 ± 2.1	+11.0 ± 0.6
C#N.CNCCC(C)=N	98.3 ± 0.7	+9.2 ± 0.6  (loss of hydrogen cyanide)
C.CNCC(C#N)C=N	98.7 ± 0.7	+5.4 ± 0.6  (loss of methane)